Easiest computed reactions found for CCS(=O)(=O)Cl, by partner (gas phase, electronic energies; relative to separate molecules; products apart, ions in contact; closed-shell steps only; ±3 kJ/mol)

formaldehyde oxide: CCS1(=O)(Cl)OCOO1, barrier 24 kJ/mol, ΔE -47 kJ/mol
methylborane: CBO[SH](=O)(Cl)CC, barrier 74 kJ/mol, ΔE 17 kJ/mol
ammonia: CCS(N)(=O)=O.Cl, barrier 132 kJ/mol, ΔE -18 kJ/mol
methanethiol: CCS(=O)(=O)[SH+]C.[Cl-], barrier 165 kJ/mol, ΔE 117 kJ/mol
water: CCS(=O)(=O)O.Cl, barrier 174 kJ/mol, ΔE -21 kJ/mol
hydrogen sulfide: CCS(=O)(O)(S)Cl, barrier 177 kJ/mol, ΔE 159 kJ/mol
cyclopentadiene: CCS(=O)(=O)[C@H]1CC=C[C@@H]1Cl, barrier 194 kJ/mol, ΔE -83 kJ/mol
isoprene: C=CC(C)(C)OS(=O)(Cl)=CC, barrier 219 kJ/mol, ΔE 143 kJ/mol
boron trifluoride: CCF.O=S(Cl)OB(F)F, barrier 231 kJ/mol, ΔE 86 kJ/mol
pyridine: CC=S(=O)([O-])Cl.c1cc[nH+]cc1, barrier 297 kJ/mol, ΔE 98 kJ/mol